Retro-[2+2] cycloaddition, calculated barrier and reaction energy (electronic energies, gas phase; products apart; closed-shell steps only; from a machine-learned potential)

barrier, reaction energy in kcal/mol
- C=N[C@H]1[C@@H](C)O[C@]1(O)OCC → C=N/C=C\C.CCOC(=O)O: 46.3 ± 0.8, -12.1 ± 0.8
- C=C1O[C@H](O)[C@]1(Cl)C(C)C → C=C=O.CC(C)/C(Cl)=C\O: 51.6 ± 0.7, +14.6 ± 0.7
- C[C@H](N)[C@@H]1C(=N)O[C@H]1C(=O)F → CC(N)/C=C/C(=O)F.N=C=O: 55.3 ± 2.2, -7.8 ± 0.8
- N=C1COC1 → C=C=N.C=O: 55.3 ± 2.0, +13.6 ± 0.3
- CC(C)=C1COC1F → C=O.CC(C)=C=CF: 56.4 ± 0.6, +32.4 ± 0.6
- C=C1O[C@H](O)[C@]1(Cl)C(C)C → C=C=C(Cl)C(C)C.O=CO: 64.5 ± 0.7, +9.5 ± 0.7